Lowest calculated barriers found (gas phase, electronic energies; products apart; ±1.8 kJ/mol)

CN(C)CC(C=O)CC=O
1. CN(C)C/C(=C\O)CC=O; activation energy 192 kJ/mol   reaction energy 7 kJ/mol  ([1,3] hydrogen shift)
2. CN(C)CC(C=O)/C=C/O; activation energy 300 kJ/mol   reaction energy 41 kJ/mol  ([1,3] hydrogen shift)
3. CN(C)C/C(=C/O)CC=O; activation energy 323 kJ/mol   reaction energy 13 kJ/mol  ([1,3] hydrogen shift)
4. C=CO.CN(C)CC=C=O; activation energy 336 kJ/mol   reaction energy 132 kJ/mol
5. CN(CC=O)CCCC=O; activation energy 421 kJ/mol   reaction energy 11 kJ/mol

CC(Cl)CC=O
1. C=CC.Cl.[C-]#[O+]; activation energy 226 kJ/mol   reaction energy 85 kJ/mol
2. C=CC.O=CCl; activation energy 227 kJ/mol   reaction energy 90 kJ/mol  (loss of propene)
3. C/C=C/C=O.Cl; activation energy 231 kJ/mol   reaction energy 64 kJ/mol  (loss of hydrogen chloride)
4. C/C=C\C=O.Cl; activation energy 237 kJ/mol   reaction energy 75 kJ/mol  (loss of hydrogen chloride)
5. C=CCC=O.Cl; activation energy 237 kJ/mol   reaction energy 91 kJ/mol  (loss of hydrogen chloride)
6. C=CCl.C=CO; activation energy 279 kJ/mol   reaction energy 151 kJ/mol
7. CC(Cl)/C=C/O; activation energy 287 kJ/mol   reaction energy 34 kJ/mol  ([1,3] hydrogen shift)
8. CC(Cl)/C=C\O; activation energy 302 kJ/mol   reaction energy 31 kJ/mol  ([1,3] hydrogen shift)